Hydrogen transfer between molecules, calculated reaction energy and barrier (gas phase, no zero-point energy; relative to separate molecules; products in contact)

(reaction energy, barrier; kcal/mol)
- OC1=CN=C=C1.S=CC1CCS1 → OC1=CC#[N+]C1.[S-]/C=C1/CCS1: -26 ± 2, 14 ± 2
- C/C=C1/CC1=N.SN1[C@H]2C[C@]21S → CCC1=C([NH-])C1.S=[N+]1[C@H]2C[C@]21S: 31 ± 2, 38 ± 2
- C#CC(N)=C=S.FC1(CS)NO1 → C#C/C(N)=C/[S-].FC1(C=[SH+])NO1: 16 ± 2, 36 ± 2
- FC1(Cl)NC1=S.NC=C=CN → FC1(Cl)N=C1[S-].N/C=C/C=[NH2+]: -40 ± 1, -7 ± 1
- C/N=C(/Cl)C#N.CC[Si](C)(C)S → C/[NH+]=C(/Cl)C#N.CC[Si](C)(C)[S-]: 28 ± 1, 29 ± 1